Computed reactions, easiest found (electronic energies, gas phase; reactants and products apart; machine-learned potential)

reactant: O[C@]1(F)C[C@@H]2C[C@H]1C2
product: F.O=C1C[C@@H]2C[C@H]1C2
barrier: 172 ± 2 kJ/mol
reaction energy: 38 ± 2 kJ/mol

reactant: O[C@]1(F)C[C@@H]2C[C@H]1C2
product: C=CCC(O)(F)C=C
barrier: 261 ± 9 kJ/mol
reaction energy: 34 ± 2 kJ/mol

reactant: O[C@]1(F)C[C@@H]2C[C@H]1C2
product: C[C@@H]1C[C@H](C(=O)F)C1
barrier: 324 ± 2 kJ/mol
reaction energy: -40 ± 2 kJ/mol

reactant: O[C@]1(F)C[C@@H]2C[C@H]1C2
product: O=C(F)CC1CCC1
barrier: 339 ± 2 kJ/mol
reaction energy: -33 ± 2 kJ/mol

* * *

reactant: CCCC(F)OC(C)=S
product: CC(=O)S.CC/C=C\F
barrier: 201 ± 3 kJ/mol
reaction energy: 78 ± 3 kJ/mol

reactant: CCCC(F)OC(C)=S
product: CC/C=C\OC(C)=S.F
barrier: 263 ± 3 kJ/mol
reaction energy: 79 ± 3 kJ/mol

reactant: CCCC(F)OC(C)=S
product: C=C(S)OC(F)CCC
barrier: 264 ± 3 kJ/mol
reaction energy: 65 ± 3 kJ/mol

reactant: CCCC(F)OC(C)=S
product: CC=S.CCCC(=O)F
barrier: 282 ± 3 kJ/mol
reaction energy: 33 ± 3 kJ/mol

reactant: CCCC(F)OC(C)=S
product: C=C=S.CCCC(O)F
barrier: 315 ± 3 kJ/mol
reaction energy: 128 ± 3 kJ/mol

* * *

reactant: CC(=O)OCCc1ccccc1.N
product: CC(N)(O)OCCc1ccccc1
barrier: 182 ± 4 kJ/mol
reaction energy: 25 ± 4 kJ/mol

reactant: CC(=O)OCCc1ccccc1.N
product: CC(=O)OCCC1=CCC(N)C=C1
barrier: 302 ± 4 kJ/mol
reaction energy: 82 ± 4 kJ/mol

* * *

reactant: CCC1(F)NCC=C1O
product: CCC1=[NH+]CC=C1[O-].F
barrier: 80 ± 3 kJ/mol
reaction energy: 97 ± 3 kJ/mol

reactant: CCC1(F)NCC=C1O
product: CCC1=NCC=C1O.F
barrier: 136 ± 3 kJ/mol
reaction energy: 24 ± 3 kJ/mol

reactant: CCC1(F)NCC=C1O
product: C/C=C1/NCC=C1O.F
barrier: 162 ± 3 kJ/mol
reaction energy: 67 ± 3 kJ/mol

reactant: CCC1(F)NCC=C1O
product: CCC1(F)NCCC1=O
barrier: 281 ± 3 kJ/mol
reaction energy: -44 ± 3 kJ/mol

reactant: CCC1(F)NCC=C1O
product: C=C.OC1=C(F)NCC1
barrier: 306 ± 3 kJ/mol
reaction energy: 166 ± 3 kJ/mol

reactant: CCC1(F)NCC=C1O
product: CC.Oc1cc[nH]c1F
barrier: 340 ± 3 kJ/mol
reaction energy: 70 ± 3 kJ/mol

reactant: CCC1(F)NCC=C1O
product: CC[C@]1(F)N2CC[C@@]21O
barrier: 367 ± 3 kJ/mol
reaction energy: 145 ± 3 kJ/mol